Easiest reactions found, calculated (electronic energies, gas phase; products apart; closed-shell steps only; ±3 kJ/mol)

Reactant: C=C(C)NC(O)CN
Product: CC(C)=N.NCC=O
Barrier: 127 kJ/mol
Reaction energy: +44 kJ/mol

Reactant: C=C(C)NC(O)CN
Product: C=C(C)N.NCC=O
Barrier: 172 kJ/mol
Reaction energy: +60 kJ/mol

Reactant: C=C(C)NC(O)CN
Product: C=C(C)/N=C/CN.O
Barrier: 222 kJ/mol
Reaction energy: +58 kJ/mol

Reactant: C=C(C)NC(O)CN
Product: C=C(C)N/C=C\N.O
Barrier: 229 kJ/mol
Reaction energy: +50 kJ/mol

Reactant: C=C(C)NC(O)CN
Product: C=C(C)/N=C\CN.O
Barrier: 249 kJ/mol
Reaction energy: +74 kJ/mol

Reactant: C=C(C)NC(O)CN
Product: CC(C)=NC(O)CN
Barrier: 258 kJ/mol
Reaction energy: -17 kJ/mol

---

Reactant: C=C[C@@H](Br)[C@@](O)(OC)SC
Product: C=CC(Br)C(=O)SC.CO
Barrier: 168 kJ/mol
Reaction energy: +6 kJ/mol

Reactant: C=C[C@@H](Br)[C@@](O)(OC)SC
Product: C=CCBr.COC(=O)SC
Barrier: 278 kJ/mol
Reaction energy: -36 kJ/mol

---

Reactant: CN(C)N(Cl)C(=O)O
Product: C=NC.OC(O)=NCl
Barrier: 244 kJ/mol
Reaction energy: +29 kJ/mol

---

Reactant: CSN(C(C)=O)C(=O)O
Product: CS/N=C(\C)OC(=O)O
Barrier: 163 kJ/mol
Reaction energy: +64 kJ/mol

Reactant: CSN(C(C)=O)C(=O)O
Product: CSNC(C)=O.O=C=O
Barrier: 195 kJ/mol
Reaction energy: -34 kJ/mol

Reactant: CSN(C(C)=O)C(=O)O
Product: C/C(O)=N\C(=O)O.C=S
Barrier: 202 kJ/mol
Reaction energy: +98 kJ/mol

Reactant: CSN(C(C)=O)C(=O)O
Product: C=C=O.CSN=C(O)O
Barrier: 205 kJ/mol
Reaction energy: +196 kJ/mol

Reactant: CSN(C(C)=O)C(=O)O
Product: C=S.CC(=O)N=C(O)O
Barrier: 212 kJ/mol
Reaction energy: +88 kJ/mol

Reactant: CSN(C(C)=O)C(=O)O
Product: CSO/C(O)=N/C(C)=O
Barrier: 250 kJ/mol
Reaction energy: +70 kJ/mol

---

Reactant: O=C(O)NCc1ccccc1
Product: NCc1ccccc1.O=C=O
Barrier: 183 kJ/mol
Reaction energy: +23 kJ/mol

Reactant: O=C(O)NCc1ccccc1
Product: OC(O)=NCc1ccccc1
Barrier: 221 kJ/mol
Reaction energy: +88 kJ/mol

Reactant: O=C(O)NCc1ccccc1
Product: O.O=C=NCc1ccccc1
Barrier: 246 kJ/mol
Reaction energy: +99 kJ/mol

Reactant: O=C(O)NCc1ccccc1
Product: OC1=NCC2(C=CC=CC2)O1
Barrier: 352 kJ/mol
Reaction energy: +179 kJ/mol

Reactant: O=C(O)NCc1ccccc1
Product: O=C1NC[C@@H]2C=CC=C[C@H]2O1
Barrier: 391 kJ/mol
Reaction energy: +132 kJ/mol

Reactant: O=C(O)NCc1ccccc1
Product: OC1=NC[C@@H]2C=CC=C[C@H]2O1
Barrier: 398 kJ/mol
Reaction energy: +184 kJ/mol

---

Reactant: CC/C=C1\OC(C)=C1Cl
Product: CCC=C=C(Cl)C(C)=O
Barrier: 120 kJ/mol
Reaction energy: -56 kJ/mol

Reactant: CC/C=C1\OC(C)=C1Cl
Product: C=C=C(Cl)/C(O)=C/CC
Barrier: 290 kJ/mol
Reaction energy: -3 kJ/mol

Reactant: CC/C=C1\OC(C)=C1Cl
Product: C/C=C/C1=C(Cl)C(C)O1
Barrier: 304 kJ/mol
Reaction energy: -17 kJ/mol

Reactant: CC/C=C1\OC(C)=C1Cl
Product: C=C1OC(CCC)=C1Cl
Barrier: 315 kJ/mol
Reaction energy: +10 kJ/mol

Reactant: CC/C=C1\OC(C)=C1Cl
Product: CC1OC(C2CC2)=C1Cl
Barrier: 341 kJ/mol
Reaction energy: +25 kJ/mol